Isomers, calculated energies in kcal/mol (electronic energies, gas phase; best shapes found; machine-learned potential)

CCC1(CC=O)C=CCO1  0.0
C=COC1C=C(CC)OC1  11.2 ± 0.4
C=CO[C@@H]1C[C@@H]1C(=O)CC  17.7 ± 0.4

O=C1NC[C@@H](O)[C@@H](F)N1  0.0
NC[C@H](N=C=O)[C@@H](O)F  13.9 ± 0.6
NC[C@@H](O)[C@@H](F)N=C=O  19.0 ± 0.6
N[C@@H]1C(O)=N[C@H](F)[C@@H]1O  19.2 ± 0.6

C1=CC2=C(C1)CCC2  0.0
C#CC1=C(C)CCC1  22.5 ± 0.3
C=C=C1CCCC1=C  26.4 ± 0.3
C#CCCCC#CC  55.0 ± 0.3

C/C(F)=C\C=C=O  0.0
O/C=C1/C=C(F)C1  20.7 ± 0.5
C=C(F)C=C=CO  24.5 ± 0.5
O[C@@H]1[C@@H]2C=C(F)[C@H]12  40.0 ± 0.5
OCC1=CC(F)=C1  59.1 ± 0.5

C=NC1=CCOC1C  0.0
C=C/C(=C\CO)N=C  10.5 ± 0.6
C=N[C@@]12CCO[C@@H]1C2  12.7 ± 0.6
C=C[C@@]1(N=C)O[C@@H]1C  15.9 ± 0.6
C[C@@H]1OC[C@@H]2CN=C21  17.2 ± 0.6
C=COCC=C=NC  24.7 ± 0.6
C=CC(=[N+]=C)C(C)[O-]  61.4 ± 2.1

O=C=NCCl  0.0
C=NC(=O)Cl  11.8 ± 0.4
O=C/N=C/Cl  16.8 ± 0.3
N#COCCl  27.4 ± 0.3
OC1=NC1Cl  41.3 ± 0.3